Calculated reaction path (electronic energies, gas phase; from a machine-learned potential, ±2 kJ/mol)

CCc1ncoc1C → [C-]#[N+]/C(CC)=C(/C)O

17
reactant, positions in Å
C -0.95 1.27 1.73
C -1.21 0.68 0.34
C 0.05 0.41 -0.39
N 0.88 1.46 -0.81
C 1.87 0.87 -1.38
O 1.81 -0.48 -1.38
C 0.63 -0.76 -0.74
C 0.28 -2.19 -0.59
H -0.42 0.56 2.35
H -1.88 1.54 2.22
H -0.33 2.17 1.64
H -1.78 -0.24 0.43
H -1.82 1.37 -0.24
H 2.73 1.32 -1.84
H -0.67 -2.28 -0.06
H 0.18 -2.68 -1.56
H 1.04 -2.72 -0.02

17
transition state, 293 kJ/mol above the reactant
C -0.96 1.11 1.81
C -1.13 0.64 0.37
C 0.17 0.46 -0.34
N 0.90 1.59 -0.71
C 1.97 1.57 -1.25
O 1.95 -0.63 -1.41
C 0.81 -0.68 -0.80
C 0.21 -2.05 -0.69
H -0.40 0.37 2.39
H -1.92 1.26 2.29
H -0.41 2.05 1.84
H -1.67 -0.31 0.35
H -1.74 1.36 -0.18
H 2.40 0.74 -1.92
H -0.72 -2.05 -0.13
H 0.03 -2.44 -1.69
H 0.92 -2.71 -0.19

17
product, 120 kJ/mol relative to the reactant
C -0.78 1.22 1.71
C -1.03 0.70 0.30
C 0.23 0.40 -0.44
N 1.03 1.51 -0.73
C 1.71 2.44 -0.96
O 1.89 -0.92 -1.50
C 0.71 -0.80 -0.85
C 0.05 -2.12 -0.65
H -0.26 0.47 2.30
H -1.71 1.47 2.20
H -0.16 2.12 1.68
H -1.65 -0.20 0.34
H -1.60 1.44 -0.27
H 2.29 -0.05 -1.61
H -0.87 -2.04 -0.09
H -0.15 -2.57 -1.62
H 0.74 -2.78 -0.11

Changing bonds at start, saddle and product (Å; atoms numbered as listed): C5–O6 1.35, 2.21, 3.41; C5–H14 1.08, 1.15, 2.64; O6–H14 2.07, 1.53, 0.96


CC1=C(O)[SiH2]C1=C=N → C/C(=C\O)C(=[SiH-])C#[NH+]

15
reactant, positions in Å
C -1.60 -0.00 0.95
C -0.26 0.26 0.35
C 0.68 1.19 0.65
O 0.68 2.16 1.60
Si 1.83 0.60 -0.68
C 0.33 -0.50 -0.79
C -0.13 -1.52 -1.46
N -0.61 -2.38 -2.20
H -1.84 0.71 1.74
H -2.38 0.07 0.19
H -1.65 -1.01 1.37
H -0.14 2.11 2.10
H 3.10 -0.04 -0.27
H 2.09 1.50 -1.82
H -0.42 -3.34 -1.91

15
transition state, 256 kJ/mol above the reactant
C -1.43 -0.40 0.97
C -0.23 0.18 0.28
C 0.49 1.29 0.58
O 0.37 2.21 1.57
Si 1.68 1.02 -1.17
C 0.43 -0.36 -0.90
C 0.26 -1.51 -1.50
N 0.04 -2.53 -2.15
H -1.68 0.15 1.88
H -2.30 -0.37 0.31
H -1.25 -1.44 1.24
H -0.46 2.07 2.04
H 2.93 0.76 -0.42
H 0.79 2.14 -0.63
H 0.59 -3.35 -1.88

15
product, 94 kJ/mol relative to the reactant
C -1.28 -0.44 0.69
C -0.05 0.33 0.30
C 0.38 1.41 0.97
O -0.20 1.97 2.06
Si 2.07 0.52 -1.94
C 0.70 -0.17 -0.88
C 0.39 -1.36 -1.39
N 0.06 -2.37 -1.98
H -1.87 0.05 1.46
H -1.93 -0.58 -0.17
H -1.02 -1.44 1.06
H -0.97 1.45 2.32
H 2.20 1.84 -1.20
H 1.27 1.94 0.67
H 0.49 -3.25 -1.75

Bond lengths, start to saddle to product (Å; atoms in order): C3–Si5 1.86, 2.14, 3.47; Si5–H14 1.47, 1.53, 3.08; C3–H14 2.86, 1.51, 1.08